Addition, calculated barrier and reaction energy (gas phase, no zero-point energy; relative to separate molecules; from a machine-learned potential)

barrier, reaction energy in kcal/mol
C#CCO.Oc1ccccc1 → C=C(CO)C1C=CC=CC1=O: 31.9 ± 0.4, -20.6 ± 0.5
C#CC(C)(C)C.O=CO → CC(C)(C)/C=C/OC=O: 35.9 ± 0.4, -26.1 ± 0.4
C#CC1CC1.C=C/C=C\OC → CO/C=C\C(C)C=C=C1CC1: 38.6 ± 0.4, -12.9 ± 0.4
C#CCCl.C=CC=C → C=C=CCC(=C)CCl: 41.8 ± 0.6, -27.0 ± 0.6
C#C[SiH3].c1ccncc1 → C#C[SiH2]C1C=CCN=C1: 42.0 ± 0.7, +1.2 ± 0.6
C#CC(=O)O.c1c[nH]cn1 → C=C(C(=O)O)C1C=NC=N1: 49.8 ± 0.7, -28.7 ± 0.7